Computed activation energies (electronic energies, gas phase; closed-shell steps only)

CN(/C=C/CN)[CH2:1]S(C)(=O)=[O:2] → CN(/C=C/CN)[CH:1]=S(C)(=O)[OH:2] ([1,3] hydrogen shift): broken C1-H3; formed O2-H3; barrier 2.89 ± 0.03 eV

* * *

CC(=O)OCN(C)/C=C/[CH2:1]C=[CH2:2] → CC(=O)OCN(C)/C=C/[CH:1]=C/[CH3:2] ([1,3] hydrogen shift): broken C1-H3; formed C2-H3; barrier 3.54 ± 0.04 eV

* * *

CN(C)/[CH:1]=C/C=[O:2] → CN(C)[CH:1]1C=C[O:2]1 (ring closure (ring of 4)): formed C1-O2; barrier 1.51 ± 0.02 eV

CN(/[CH:1]=C/C=[O:3])[CH3:2] → CN1[CH:1](/C=C\[OH:3])[CH2:2]1 (rearrangement): broken C2-H4; formed C1-C2, O3-H4; barrier 3.02 ± 0.02 eV

* * *

CC(C)(C)C[N:2](/[CH:1]=C/[SiH3])[CH3:3] → CC(C)(C)C[N:2]=[CH2:3].[SiH3]C=[CH2:1] (fragmentation): broken C1-N2, C3-H4; formed C1-H4; barrier 3.78 ± 0.03 eV

* * *

CSCN(C)/[CH:1]=C\[CH2:2][CH2:3][OH:4] → CSCN(C)[CH2:1]C=[CH2:2].[CH2:3]=[O:4] (loss of formaldehyde): broken C2-C3, O4-H5; formed C1-H5; barrier 2.36 ± 0.03 eV

CS[CH2:2][N:1](C)/C=C\CCO → C[N-:1]/C=C\CCO.C[S+]=[CH2:2] (dissociation): broken N1-C2; barrier 3.03 ± 0.09 eV

CN(CS[CH3:3])/[CH:2]=[CH:1]\CCO → CN1CS[CH2:3][CH:2]1[CH2:1]CCO (rearrangement): broken C3-H4; formed C1-H4, C2-C3; barrier 3.25 ± 0.03 eV

CSCN(C)/C=C\[CH2:1][CH2:2][OH:3] → CSCN(C)/C=C\[CH3:1].[CH2:2]=[O:3] (loss of formaldehyde): broken C1-C2, O3-H4; formed C1-H4; barrier 3.97 ± 0.03 eV

CN(CS[CH3:3])/[CH:2]=[CH:1]\CCO → CN1CS[CH2:3][CH:1](CCO)[CH2:2]1 (rearrangement): broken C3-H4; formed C1-C3, C2-H4; barrier 4.61 ± 0.03 eV

* * *

CC/[CH:1]=C/[N:2](C)CC(F)(F)F → CC/[C-:1]=C/[NH+:2](C)CC(F)(F)F ([1,3] hydrogen shift): broken C1-H3; formed N2-H3; barrier 3.18 ± 0.03 eV

CC/C=C/N(C)[CH2:1][C:2](F)(F)[F:3] → CC/C=C/N(C)[CH:1]=[C:2](F)F.[FH:3] (loss of hydrogen fluoride): broken C1-H4, C2-F3; formed F3-H4; barrier 3.33 ± 0.03 eV

CC/C=C/[N:1](C)[CH2:2][C:3](F)(F)[F:4] → CC/C=C/[N:1](C)[C:3](F)(F)[CH2:2][F:4] (rearrangement): broken N1-C2, C3-F4; formed N1-C3, C2-F4; barrier 3.77 ± 0.03 eV

* * *

CN(/C=[CH:1]/N)[CH3:2] → C/[N+](=C/[CH2:1]N)[CH2-:2] ([1,4] hydrogen shift): broken C2-H3; formed C1-H3; barrier 2.15 ± 0.02 eV

CN(C)/[CH:1]=C/[NH2:2] → CN(C)/[C-:1]=C/[NH3+:2] ([1,3] hydrogen shift): broken C1-H3; formed N2-H3; barrier 2.78 ± 0.02 eV

CN(C)/[CH:1]=C/[NH2:2] → CN(C)[CH2:1]C=[NH:2] ([1,3] hydrogen shift): broken N2-H3; formed C1-H3; barrier 2.84 ± 0.02 eV

CN(C)/[CH:2]=[CH:1]/[NH2:3] → CN(C)[CH:2]1[CH2:1][NH:3]1 (rearrangement): broken N3-H4; formed C1-H4, C2-N3; barrier 3.24 ± 0.02 eV

* * *

CN(/C=[CH:1]/c1cccs1)C[SH:2] → C/[N+](=C/[CH2:1]c1cccs1)C[S-:2] ([1,5] hydrogen shift): broken S2-H3; formed C1-H3; barrier 1.25 ± 0.03 eV

C[N:1](/C=C/c1cccs1)C[SH:2] → C[NH+:1](/C=C/c1cccs1)C[S-:2] ([1,3] hydrogen shift): broken S2-H3; formed N1-H3; barrier 1.61 ± 0.03 eV

CN(/C=[CH:1]/c1cccs1)C[SH:2] → C/[N+](=C\[CH2:1]c1cccs1)C[S-:2] ([1,5] hydrogen shift): broken S2-H3; formed C1-H3; barrier 1.88 ± 0.03 eV

* * *

CCCN(C)/C=C/[CH:1]1[CH2:2][O:3]1 → CCCN(C)/C=C/[CH2:1][CH:2]=[O:3] (rearrangement): broken C1-O3, C2-H4; formed C1-H4; barrier 1.75 ± 0.03 eV

CCCN(C)/C=C/[CH:1]1[CH2:2][O:3]1 → CCCN(C)/C=C/[C:1]([CH3:2])=[O:3] (rearrangement): broken C1-H4, C2-O3; formed C2-H4; barrier 2.73 ± 0.09 eV

CN(CC[CH3:3])/[CH:2]=[CH:1]/C1CO1 → CN1CC[CH2:3][C@H:1]([C@@H]2CO2)[CH2:2]1 (rearrangement): broken C3-H4; formed C1-C3, C2-H4; barrier 5.36 ± 0.03 eV

* * *

C#CCCN(C)/C=[CH:1]/S(C)(=O)=[O:2] → C#CCCN(C)C=[C:1]=S(C)(=O)[OH:2] ([1,3] hydrogen shift): broken C1-H3; formed O2-H3; barrier 2.78 ± 0.04 eV

C#CCCN(C)/C=C/S(=O)([CH3:1])=[O:2] → C#CCCN(C)/C=C/S(=O)(=[CH2:1])[OH:2] ([1,3] hydrogen shift): broken C1-H3; formed O2-H3; barrier 2.79 ± 0.04 eV

* * *

C[N:2](/C=[CH:1]/C(F)(F)F)[CH2:3]C=[O:4] → C/[N:2]=C/[CH:1](C(F)(F)F)[O:4]C=[CH2:3] ([3,3] sigmatropic shift): broken N2-C3; formed C1-O4; barrier 2.39 ± 0.03 eV

CN(/C=C/[C:1](F)(F)[F:2])C[CH:3]=O → C/[N+](=C/C=[C:1](F)F)C[CH:3]([O-])[F:2] ([1,6] shift of a group): broken C1-F2; formed F2-C3; barrier 2.47 ± 0.03 eV

FC(F)(F)/C=C/[N:1]([CH3:2])[CH2:3]C=[O:4] → C(=[CH2:3])[OH:4].FC(F)(F)/C=C/[N:1]=[CH2:2] (fragmentation): broken N1-C3, C2-H5; formed O4-H5; barrier 2.81 ± 0.03 eV

C[N:2](/C=[CH:1]/C(F)(F)F)[CH2:3][CH:4]=O → C/[N:2]=C\[CH2:1]C(F)(F)F.O=[C:4]=[CH2:3] (loss of ketene): broken N2-C3, C4-H5; formed C1-H5; barrier 3.48 ± 0.03 eV

O=[CH:4][CH2:3][N:1](/C=C/C(F)(F)F)[CH3:2] → FC(F)(F)/C=C/[N:1]=[CH2:3].O=[CH:4][CH3:2] (loss of acetaldehyde): broken N1-C2, C3-C4; formed C2-C4; barrier 3.84 ± 0.09 eV

FC(F)(F)/[CH:1]=C/[N:2](C[CH:4]=[O:5])[CH3:3] → FC(F)(F)[C@H:1]1C=[N:2]C[C@H:4]1[O:5][CH3:3] (rearrangement): broken N2-C3; formed C1-C4, C3-O5; barrier 3.93 ± 0.03 eV

* * *

CN(/C=C\C(F)(F)F)[CH2:1][CH2:2][F:3] → CN(/C=C\C(F)(F)F)[CH:1]=[CH2:2].[FH:3] (loss of hydrogen fluoride): broken C1-H4, C2-F3; formed F3-H4; barrier 2.83 ± 0.03 eV

C[N:2](/C=[CH:1]\C(F)(F)F)[CH2:3][CH2:4]F → C/[N:2]=C\[CH2:1]C(F)(F)F.F[CH:4]=[CH2:3] (fragmentation): broken N2-C3, C4-H5; formed C1-H5; barrier 3.02 ± 0.04 eV

FCC[N:1](/C=C\[C:3](F)(F)[F:4])[CH3:2] → FCC/[N:1]=C/C=[C:3](F)F.[CH3:2][F:4] (loss of fluoromethane): broken N1-C2, C3-F4; formed C2-F4; barrier 4.50 ± 0.03 eV